Lowest calculated barriers found (gas phase, electronic energies)

reactant: C=C(O)C1CS1
product: OC1=CCSC1
barrier: 49.6 ± 2.0 kcal/mol
reaction energy: -12.0 ± 0.4 kcal/mol

reactant: C=C(O)C1CS1
product: C=C(O)/C=C/S
barrier: 51.5 ± 2.0 kcal/mol
reaction energy: 1.1 ± 0.4 kcal/mol

reactant: C=C(O)C1CS1
product: C=C(O)CC=S
barrier: 55.2 ± 0.4 kcal/mol
reaction energy: 4.3 ± 0.4 kcal/mol

reactant: C=C(O)C1CS1
product: O=C1CCC1S
barrier: 57.0 ± 0.4 kcal/mol
reaction energy: -1.9 ± 0.4 kcal/mol

reactant: C=C(O)C1CS1
product: C=[S+][CH-]C(=C)O
barrier: 58.7 ± 0.4 kcal/mol
reaction energy: 35.9 ± 0.4 kcal/mol

reactant: C=C(O)C1CS1
product: CC(=O)C1CS1
barrier: 59.8 ± 0.4 kcal/mol
reaction energy: -9.5 ± 0.4 kcal/mol

reactant: C=C(O)C1CS1
product: C/C(O)=C\C=S
barrier: 62.6 ± 2.0 kcal/mol
reaction energy: -5.3 ± 0.4 kcal/mol

reactant: C=C(O)C1CS1
product: C=C(O)C(=C)S
barrier: 64.2 ± 2.0 kcal/mol
reaction energy: 3.2 ± 0.4 kcal/mol

reactant: C=C(O)C1CS1
product: CC1(O)C2[CH-][S+]21
barrier: 73.7 ± 0.5 kcal/mol
reaction energy: 60.7 ± 0.4 kcal/mol